Calculated reaction energies (gas phase, electronic energies; products apart; machine-learned potential, ±0.7 kcal/mol)

reaction, reaction energy (kcal/mol)
NCC1=CCC=N1>>NCC1=NCC=C1,-2.6
NCC1=CCC=N1>>NCC1=NC=CC1,-0.6
C=C(C)/C(C(=S)Cl)=C(\C)N>>C=C(C)/C(C(C)=N)=C(/S)Cl,+12.1
C=C(C)/C(C(=S)Cl)=C(\C)N>>C=C(N)C(C(=S)Cl)=C(C)C,+11.2
C=C(C)/C(C(=S)Cl)=C(\C)N>>C=C(N)C1=C(Cl)SC1(C)C,+9.1
C=C(C)/C(C(=S)Cl)=C(\C)N>>C.C=C(C)C(=C=N)C(=S)Cl,+33.8